Computed reactions and their energies (electronic energies, gas phase; products apart; closed-shell steps only; from a machine-learned potential, ±0.8 kcal/mol)

C[O:1][CH:2]1C(=O)C(F)(F)CN[NH:3]1 → C[OH:1].O=C1C(F)(F)CN[N:3]=[CH:2]1 (loss of methanol): broken O1–C2, N3–H4; formed O1–H4; reaction energy 7.0 kcal/mol

COC1[NH:1]NCC(F)(F)[C:2]1=[O:3] → CO[C@H]1[N:1]2NCC(F)(F)[C@@:2]12[OH:3] (rearrangement): broken N1–H4; formed N1–C2, O3–H4; reaction energy 25.2 kcal/mol

COC1C(=O)C(F)(F)[CH2:2]N[NH:1]1 → COC1C(=O)C(F)(F)[CH-:2]N[NH2+:1]1 (hydrogen shift): broken C2–H3; formed N1–H3; reaction energy 62.6 kcal/mol

COC1NN[CH2:1][C:2](F)([F:3])C1=O → COC1NN[CH:1]=[C:2](F)C1=O.[FH:3] (loss of hydrogen fluoride): broken C1–H4, C2–F3; formed F3–H4; reaction energy 14.5 kcal/mol